Calculated reaction path (electronic energies, gas phase; ±0.8 kcal/mol)

CCCSC(C(=O)O)N(C)S → CCCSC1N(C)SC1(O)O

Start (Å)
C 3.444 -0.782 -1.585
C 2.648 -0.786 -0.287
C 1.161 -0.610 -0.552
S 0.252 -0.700 1.008
C -1.395 -0.288 0.365
C -2.426 -0.526 1.463
O -3.174 0.313 1.892
O -2.441 -1.804 1.869
N -1.456 1.037 -0.219
C -1.119 2.171 0.640
S -2.785 1.281 -1.235
H 3.129 -1.597 -2.237
H 4.509 -0.898 -1.393
H 3.299 0.153 -2.127
H 2.992 0.016 0.367
H 2.814 -1.724 0.248
H 0.959 0.356 -1.016
H 0.793 -1.395 -1.215
H -1.623 -1.001 -0.429
H -3.139 -1.872 2.534
H -1.006 3.045 0.006
H -0.173 1.962 1.137
H -1.885 2.364 1.392
H -3.786 1.339 -0.330

Saddle point (Å), 47 kcal/mol above the start
C 3.646 -0.908 -0.983
C 2.645 -0.731 0.151
C 1.221 -0.688 -0.378
S 0.062 -0.490 1.003
C -1.431 -0.199 -0.002
C -2.643 -0.485 0.853
O -3.184 0.358 1.674
O -2.955 -1.739 1.003
N -1.556 1.096 -0.633
C -1.040 2.246 0.105
S -3.296 1.214 -0.940
H 3.469 -1.841 -1.517
H 4.667 -0.928 -0.602
H 3.571 -0.092 -1.700
H 2.853 0.192 0.693
H 2.741 -1.548 0.868
H 1.084 0.155 -1.058
H 0.978 -1.607 -0.913
H -1.442 -0.963 -0.781
H -3.702 -1.794 1.617
H -1.289 3.131 -0.476
H 0.042 2.172 0.196
H -1.465 2.359 1.110
H -3.385 1.143 1.010

Product (Å), 24 kcal/mol from the start
C 3.758 -0.903 -0.510
C 2.614 -0.660 0.464
C 1.275 -0.620 -0.255
S -0.052 -0.310 0.940
C -1.419 -0.245 -0.205
C -2.803 -0.353 0.456
O -2.916 0.107 1.766
O -3.305 -1.624 0.415
N -1.649 1.015 -0.989
C -1.136 2.240 -0.381
S -3.402 0.879 -0.809
H 3.631 -1.851 -1.032
H 4.715 -0.932 0.008
H 3.805 -0.113 -1.259
H 2.765 0.283 0.992
H 2.593 -1.445 1.222
H 1.271 0.171 -1.005
H 1.081 -1.569 -0.756
H -1.326 -1.061 -0.920
H -3.928 -1.705 1.145
H -1.525 3.080 -0.951
H -0.049 2.241 -0.455
H -1.408 2.368 0.673
H -2.998 1.063 1.742

Bond lengths, start to saddle to product (Å; atoms in order): S11–H24 1.35, 1.95, 2.59; C6–S11 3.27, 2.55, 1.86; O7–H24 2.52, 1.05, 0.96